Isomers, calculated energies in kJ/mol (gas phase, electronic energies; best shapes found)

C/C=C(\C)CC(C)C(C)=S < C=C[C@@H](C)C[C@H](C)C(C)=S < C=C[C@@]1(C)C[C@H](C)[C@@]1(C)S
0, 19 ± 3, 35 ± 3

CC/C(=N\C)C(=O)SC(C)C < CCOC(=C=NC)SC(C)C < C=N/[C-]=C(/OCC)[SH+]C(C)C
0, 175 ± 3, 419 ± 3

C=CC(N)(CC)C(=S)CCl < C=CC(N)(CC)/C(S)=C\Cl < C=C[C@@]1(CC)N[C@]1(S)CCl
0, 27 ± 3, 47 ± 3

CN/C(=C\N=O)C(C)=S < C=NC(/C=[NH+]/[O-])=C(/C)S < CC1(S)CN/C1=C\N=O < C[C@@]1(S)CN[C@H]1C#[N+][O-]
0, 21 ± 3, 36 ± 3, 56 ± 3

C=C(CN)NC < C/N=C(/C)CN < CNC1(C)CN1 < CN[C@@H]1C[C@@H]1N < C=C([CH-]N)[NH2+]C
0, 6 ± 2, 60 ± 2, 61 ± 2, 234 ± 2

C/N=C(F)/C(=C\Cl)C(C)=O < C/N=C(\F)C1=C(C)OC1Cl < C=C1OC(Cl)/C1=C(\F)NC
0, 72 ± 3, 115 ± 3

C=CC(Br)CC < CC/C=C/CBr < C=CC(C)CBr < CC/C=C\CBr < CC[C@@H]1C[C@H]1Br
0, 1 ± 2, 4 ± 2, 5 ± 2, 36 ± 2

C=C1N=CC=C1C < C=C1C=CN=C1C < CC1=C(C)C1C#N < CC1=C(C)N=C=C1
0, 9 ± 9, 118 ± 9, 272 ± 9

CC[C@@H]1CCC[C@@H]1Br < CC[C@@H]1CCC[C@H]1Br < CCC/C=C(\Br)CC < CCCCC/C=C/Br < CCC(Br)C1CCC1
0, 5 ± 2, 64 ± 2, 84 ± 2, 85 ± 2

CC(=C/CBr)/N=C/F < CC(=C/CBr)/N=C\F < C=C(/C=C/Br)NCF < CC(/C=C/Br)=N/CF < C=N/C(C)=C\C(F)Br < C[C@@]1(/N=C/F)C[C@H]1Br < C[C-](/C=C/Br)/[NH+]=C/F
0, 2 ± 2, 29 ± 2, 36 ± 2, 45 ± 2, 57 ± 2, 177 ± 2